Loss of methanethiol: 6 computed examples (electronic energies, gas phase; products apart; closed-shell steps only; machine-learned potential, ±0.5 kcal/mol)

(reaction energy; kcal/mol)
- SCC1C=NCN1 → CS.c1c[nH]cn1: -5
- CSCCC(F)(F)Cl → C=CC(F)(F)Cl.CS: 26
- CSC(C)(O)Br → CC(=O)Br.CS: 5
- CNC(N)CSC → C=C(N)NC.CS: 14
- CN[C@@]1(SC)[C@H](C)[C@@H]1C → C/N=C1/[C@@H](C)[C@H]1C.CS: 30
- CSC(C)(O)Br → C=C(O)Br.CS: 26